Calculated reactions, lowest barriers found (gas phase, electronic energies; reactants and products apart; closed-shell steps only)

Start: CC1N=CN=N1.Nc1conn1
1. C[C@@H]1N2N=CN1[C@]1(N)N=NO[C@H]21; activation energy 128 ± 4 kJ/mol, energy change 35 ± 4 kJ/mol  ([4+2] cycloaddition)

* * *

Start: CCCC(N)=O.N=C1COO1
1. CCCC(=N)O.N#CCOO; activation energy 73 ± 3 kJ/mol, energy change 8 ± 3 kJ/mol

* * *

Start: CC(C)C(Cl)(Cl)CN=O
1. CC(C)/C(Cl)=C/N=O.Cl; activation energy 216 ± 3 kJ/mol, energy change 51 ± 3 kJ/mol  (loss of hydrogen chloride)
2. CC(C)=C(Cl)CN=O.Cl; activation energy 234 ± 3 kJ/mol, energy change 59 ± 3 kJ/mol  (loss of hydrogen chloride)
3. CC(C)C(Cl)(Cl)/C=N/O; activation energy 259 ± 3 kJ/mol, energy change -61 ± 3 kJ/mol  ([1,3] hydrogen shift)
4. C[C@@H](Cl)[C@](C)(Cl)CN=O; activation energy 312 ± 3 kJ/mol, energy change -19 ± 3 kJ/mol

* * *

Start: C=CSC(F)=C=O
1. [O-]C1=C(F)[S+]=CC1; activation energy 96 ± 2 kJ/mol, energy change -3 ± 3 kJ/mol  (ring closure (ring of 5))
2. O=C1C[C@@H]2S[C@]12F; activation energy 110 ± 2 kJ/mol, energy change -50 ± 2 kJ/mol
3. FC#COCC=S; activation energy 247 ± 2 kJ/mol, energy change 207 ± 2 kJ/mol  ([3,3] sigmatropic shift)
4. C#C.O=CC(F)=S; activation energy 247 ± 2 kJ/mol, energy change 98 ± 2 kJ/mol  (loss of acetylene)

* * *

Start: CC[C@@H](Cl)[C@@](C)(N)CC
1. C/C=C/C(C)(N)CC.Cl; activation energy 213 ± 3 kJ/mol, energy change 81 ± 3 kJ/mol  (loss of hydrogen chloride)
2. CC[C@](C)(N)C[C@H](C)Cl; activation energy 256 ± 3 kJ/mol, energy change 3 ± 3 kJ/mol
3. CC[C-](Cl)C(C)([NH3+])CC; activation energy 278 ± 3 kJ/mol, energy change 270 ± 3 kJ/mol  ([1,3] hydrogen shift)
4. C.CCC(=N)C(Cl)CC; activation energy 356 ± 9 kJ/mol, energy change 59 ± 3 kJ/mol  (loss of methane)
5. CCC(C)=N.CCCCl; activation energy 403 ± 3 kJ/mol, energy change 69 ± 3 kJ/mol
6. C.CC/C(N)=C(/Cl)CC; activation energy 423 ± 3 kJ/mol, energy change 62 ± 3 kJ/mol  (loss of methane)
7. CC.CC/C(Cl)=C(/C)N; activation energy 451 ± 3 kJ/mol, energy change 81 ± 3 kJ/mol  (loss of ethane)

* * *

Start: CO/C(Br)=N/C#N
1. CN(C#N)C(=O)Br; activation energy 226 ± 2 kJ/mol, energy change -60 ± 2 kJ/mol  ([1,3] shift of a group)
2. Br.N#C/N=C1\CO1; activation energy 370 ± 3 kJ/mol, energy change 149 ± 2 kJ/mol  (loss of hydrogen bromide)
3. C=O.N#CN[C]Br; activation energy 415 ± 2 kJ/mol, energy change 263 ± 2 kJ/mol  (loss of formaldehyde)

* * *

Start: CC1=NC(C)CCC1=N
1. CC1=NC(C)=C(N)CC1; activation energy 280 ± 3 kJ/mol, energy change 1 ± 3 kJ/mol  ([1,5] hydrogen shift)
2. C/C=N/C(C)=C=N.C=C; activation energy 320 ± 3 kJ/mol, energy change 255 ± 3 kJ/mol  (retro-[4+2] cycloaddition)
3. C=CC(C)/N=C(/C)C=N; activation energy 353 ± 3 kJ/mol, energy change 121 ± 3 kJ/mol
4. CCC(C)/N=C(/C)C#N; activation energy 427 ± 3 kJ/mol, energy change 27 ± 3 kJ/mol
5. CC/C(C)=N\C(C)=C=N; activation energy 481 ± 3 kJ/mol, energy change 135 ± 3 kJ/mol

* * *

Start: CC(=S)C1CP1.S=C1[C@@H]2C[C@]12Cl
1. C=C(SS[C@H]1[C@@H]2C[C@@]21Cl)[C@H]1CP1; activation energy 106 ± 4 kJ/mol, energy change -56 ± 4 kJ/mol  (addition)

* * *

Start: C=NC(=O)/N=N\CC(=C)C
1. C=N/C(O)=N/N=C/C(=C)C; activation energy 139 ± 3 kJ/mol, energy change -83 ± 3 kJ/mol  ([1,5] hydrogen shift)
2. C#N.C=C(C)CNN=C=O; activation energy 153 ± 3 kJ/mol, energy change -20 ± 3 kJ/mol  (loss of hydrogen cyanide)
3. C=C(C)CCN=C=O.N#N; activation energy 157 ± 3 kJ/mol, energy change -327 ± 3 kJ/mol  (loss of nitrogen)
4. CC12CN=NC(=NC1)OC2; activation energy 206 ± 3 kJ/mol, energy change 47 ± 3 kJ/mol

* * *

Start: O=C(/C=C\Br)CP1CO1
1. C=[P+]([O-])CC(=O)/C=C\Br; activation energy 168 ± 9 kJ/mol, energy change -49 ± 3 kJ/mol  (ring opening)
2. O=CPCC(=O)/C=C\Br; activation energy 256 ± 9 kJ/mol, energy change 1 ± 3 kJ/mol
3. OC(=C=CBr)CP1CO1; activation energy 281 ± 3 kJ/mol, energy change 101 ± 3 kJ/mol  ([1,3] hydrogen shift)
4. C1=PO1.C=C(O)/C=C\Br; activation energy 295 ± 3 kJ/mol, energy change 248 ± 3 kJ/mol

* * *

Start: CCCC#CBr.O=NC1=C(F)SN1
1. CCCC1=C(Br)C2(F)SNC2=NO1; activation energy 66 ± 4 kJ/mol, energy change -305 ± 4 kJ/mol  ([4+2] cycloaddition)
2. CCCC1=C(Br)ON=C2NSC21F; activation energy 97 ± 4 kJ/mol, energy change -280 ± 4 kJ/mol  ([4+2] cycloaddition)
3. O/N=C1/NSC1(F)CCCC#CBr; activation energy 189 ± 4 kJ/mol, energy change -157 ± 4 kJ/mol  (addition)

* * *

Start: CC/N=C(\F)CN
1. CCN=C=CN.F; activation energy 229 ± 2 kJ/mol, energy change 137 ± 2 kJ/mol  (loss of hydrogen fluoride)
2. CCNC1(F)CN1; activation energy 274 ± 2 kJ/mol, energy change 84 ± 2 kJ/mol
3. CCN/C(F)=C/N; activation energy 298 ± 2 kJ/mol, energy change 44 ± 2 kJ/mol  ([1,3] hydrogen shift)
4. C=C.N=C(F)CN; activation energy 335 ± 2 kJ/mol, energy change 88 ± 2 kJ/mol  (loss of ethylene)
5. CCF.N#CCN; activation energy 368 ± 2 kJ/mol, energy change 45 ± 2 kJ/mol